Calculated reaction energies (gas phase, no zero-point energy; products apart; closed-shell steps only)

reactant: CSC1C=NOC1
product: C1=CNOC1.C=S
reaction energy: +1.90 ± 0.02 eV

reactant: CSC1C=NOC1
product: CSC/C=C\N=O
reaction energy: +0.99 ± 0.02 eV

reactant: CSC1C=NOC1
product: CSC1[C]NOC1
reaction energy: +1.55 ± 0.02 eV

reactant: CSC1C=NOC1
product: C/[S+]=C1/C[N-]OC1
reaction energy: +2.58 ± 0.09 eV

reactant: CSC1C=NOC1
product: C=C(CN=O)SC
reaction energy: +1.11 ± 0.02 eV

* * *

reactant: C/C([SiH3])=C(\C)[C@H](C)[C@H](C)N
product: C/C=C(\C)[C@H](C)[C@H](C)N[SiH3]
reaction energy: -0.59 ± 0.03 eV

reactant: C/C([SiH3])=C(\C)[C@H](C)[C@H](C)N
product: C.C/C([SiH3])=C(\C)C(C)C=N
reaction energy: +0.65 ± 0.03 eV

reactant: C/C([SiH3])=C(\C)[C@H](C)[C@H](C)N
product: CC/C(C)=C(/C)[SiH3].CC=N
reaction energy: +0.78 ± 0.03 eV

reactant: C/C([SiH3])=C(\C)[C@H](C)[C@H](C)N
product: C.C/C([SiH3])=C(C)/C(C)=C/N
reaction energy: +0.56 ± 0.03 eV

* * *

reactant: C[C@H]1CSC[C@H]1Br
product: Br.CC1C=CSC1
reaction energy: +0.84 ± 0.02 eV

reactant: C[C@H]1CSC[C@H]1Br
product: C[C@H]1CS[C@@H](Br)C1
reaction energy: +0.06 ± 0.02 eV